Cc1ccc(C2=CCC2)cc1 with 6 partners: lowest computed barriers found (gas phase, no zero-point energy; relative to separate molecules; closed-shell steps only; machine-learned potential, ±0.04 eV)

| partner | products | barrier (eV) | reaction energy (eV) |
|---|---|---|---|
| ozone | Cc1ccc([C@@]23CC[C@@H]2OOO3)cc1 | -0.03 | -2.70 |
| formonitrile oxide | Cc1ccc([C@@]23C=NO[C@@H]2CC3)cc1 | 0.59 | -2.08 |
| hydrogen bromide | Cc1ccc(C2(Br)CCC2)cc1 | 0.90 | -0.91 |
| hydrogen chloride | Cc1ccc(C2(Cl)CCC2)cc1 | 1.20 | -0.80 |
| silane | CC1=CC([SiH3])C(=C2CCC2)C=C1 | 1.74 | -0.08 |
| hydrazine | Cc1ccc([C@@H]2CC[C@H]2NN)cc1 | 1.94 | -0.92 |